Calculated barriers (gas phase, no zero-point energy; relative to separate molecules; closed-shell steps only)

# FC1=C2CB2C1=S
* C=C=C(F)C1=BS1, activation energy 27.4 ± 2.1 kcal/mol
* F[C@@]12B3C[C@]31C2=S, activation energy 30.8 ± 0.5 kcal/mol

# CC[C@@H]1O[C@]1(F)CC
* C/C=C\C(O)(F)CC, activation energy 62.0 ± 0.6 kcal/mol
* CCC(=O)C(F)CC, activation energy 67.2 ± 2.1 kcal/mol
* C/C=C(/F)C(O)CC, activation energy 70.0 ± 0.6 kcal/mol

# C[Si]1(C)C=C1.N=C(O)OC=S
* C[Si]1(C)C=CC(OC(=N)O)S1, activation energy 23.4 ± 0.8 kcal/mol
* C[Si]1(C)CC1SC=O.N=C=O, activation energy 29.4 ± 0.8 kcal/mol
* C[Si]1(C)[C@H](C=S)[C@@H]1NC(=O)O, activation energy 35.3 ± 0.8 kcal/mol
* C[Si]1(C)[C@H](C(=N)O)[C@@H]1SC=O, activation energy 51.5 ± 0.8 kcal/mol

# [BH3-]C(C=[N+](C)C)CO
* BC(CO)CN(C)C, activation energy 5.6 ± 0.6 kcal/mol
* BC(CCO)N(C)C, activation energy 14.2 ± 0.6 kcal/mol
* C.[BH3-]C(C=[OH+])/C=N/C, activation energy 85.0 ± 0.6 kcal/mol

# C=NC1CCOCS1
* C/N=C/CCOC=S, activation energy 54.3 ± 0.6 kcal/mol
* C=CC(N=C)SCO, activation energy 78.5 ± 0.6 kcal/mol
* OCSC1CCC=N1, activation energy 91.1 ± 2.1 kcal/mol
* C=COCS/C=N/C, activation energy 107.6 ± 0.6 kcal/mol

# CC12CNN=C1C2=O
* CC12CN=NC1=C2O, activation energy 55.1 ± 0.6 kcal/mol

# C/C=C1\OC(=O)CC1F
* C[C@@H]1C(=O)C[C@@H](F)C1=O, activation energy 63.4 ± 0.6 kcal/mol
* C=CC1=CCC(=O)O1.F, activation energy 72.8 ± 0.7 kcal/mol
* C/C=C(\O)C(F)C=C=O, activation energy 76.6 ± 0.6 kcal/mol
* C/C=C1\OC(O)=CC1F, activation energy 79.1 ± 0.6 kcal/mol
* CCC(=O)C(F)C=C=O, activation energy 83.2 ± 0.7 kcal/mol

# C=C(BC)CN.CC1N=C[C]O1
* C=C(BC)CN[C@@H]1C=N[C@@H](C)O1, activation energy 16.5 ± 0.8 kcal/mol

# CSCO.C[C@@]12B[C@@H]1O2
* C[C@@H]1O[C@H]1BCSCO, activation energy 32.2 ± 0.6 kcal/mol

# C=CC(Cl)SC(=C=O)[SiH2]C
* C[SiH2]C1=C([O-])CC2C(Cl)[S+]12, activation energy 30.0 ± 0.7 kcal/mol
* C[SiH2]C(=S)C(=O)C/C=C/Cl, activation energy 35.7 ± 0.7 kcal/mol
* C[SiH2]C1SC(Cl)=CCC1=O, activation energy 58.9 ± 0.7 kcal/mol
* C=CC(=S)Cl.C[SiH2]C#CO, activation energy 62.7 ± 0.8 kcal/mol
* C=C=CCl.C[SiH2]C(=S)C=O, activation energy 74.0 ± 0.7 kcal/mol

# CCN(C)C(O)SC=S
* CCN(C)C=O.S=CS, activation energy 16.3 ± 0.7 kcal/mol
* CCNC.O=CSC=S, activation energy 36.3 ± 0.6 kcal/mol
* CCN(C)[C@@H]1O[C@H](S)S1, activation energy 51.6 ± 0.6 kcal/mol

# C=COC#CC(=C)N
* C=CCC(N)=C=C=O, activation energy 69.0 ± 0.6 kcal/mol
* N=C1C#COCCC1, activation energy 81.2 ± 0.7 kcal/mol